[R]C=CBr: computed barriers against R (gas phase, electronic energies; closed-shell steps only; lowest routes found)

R = methylthio: CS/C=C\Br → C=C(Br)SC

barrier, reaction energy (kJ/mol)
- trimethylsilyl  307 ± 2  -10 ± 2
- silyl  331 ± 1  -4 ± 1
- hydroxymethyl  342 ± 2  -8 ± 1
- carboxymethyl  367 ± 2  3 ± 2
- methoxymethyl  370 ± 2  -7 ± 2
- oxiranyl  385 ± 2  -4 ± 2
- methylsulfinyl  388 ± 2  -14 ± 2
- methylthio  391 ± 2  0 ± 1
- mercapto  401 ± 1  12 ± 1
- formyl  411 ± 2  -3 ± 1